Calculated reactions, lowest barriers found (electronic energies, gas phase; products apart; from a machine-learned potential)

reaction, barrier, reaction energy (eV)
C[C@H]1P[C@@]1(O)P>>CC(P)C(=O)P  1.68 ± 0.02  -0.44 ± 0.02
C[C@H]1P[C@@]1(O)P>>CCPC(=O)P  3.35 ± 0.02  -0.44 ± 0.02
Cc1c(F)c[nH]c1F>>CC1=C(F)CN=C1F  1.87 ± 0.02  -0.02 ± 0.02
Cc1c(F)c[nH]c1F>>CC1=C(F)C=NC1F  2.08 ± 0.02  +0.39 ± 0.02
Cc1c(F)c[nH]c1F>>CC1=C=NC=C1F.F  3.72 ± 0.02  +3.66 ± 0.09
CCN1CCN1C#CN>>C/C=N/CCN=C=CN  0.93 ± 0.03  -1.92 ± 0.03
CCN1CCN1C#CN>>NC1[C]N2CCN2CC1  2.24 ± 0.03  -0.49 ± 0.03
C=CC/N=C(\S)CS>>CC1CN1C(=S)CS  1.56 ± 0.03  +0.18 ± 0.02
C=CC/N=C(\S)CS>>C=CC/N=C1/CS1.S  2.10 ± 0.02  +1.18 ± 0.02
C=CC/N=C(\S)CS>>CC1CN=C(CS)S1  2.30 ± 0.02  -1.05 ± 0.02
C=CC/N=C(\S)CS>>C=CCN/C(S)=C/S  2.61 ± 0.02  +0.28 ± 0.02